Isomers by computed energy, kcal/mol (gas phase, no zero-point energy; best shapes found; from a machine-learned potential, ±0.8 kcal/mol)

| isomer | energy |
|---|---|
| CC[C@@]1(C)[C@@H](O)SC(=S)[C@@H]1C | 0.0 |
| CC[C@@](C)(C=O)[C@@H](C)C(=S)S | 15.6 |
| C=CC(=S)S[C@H](O)[C@H](C)CC | 19.2 |
| CC/C(C)=C(\C)C(=S)SCO | 19.3 |
| CC[C@]1(C)[C@@H](C)[C@]2(S)O[C@H]1S2 | 28.3 |
| CC[C@](C)(C(C)=C=S)[C@@H](O)S | 30.6 |
| C=C(CC)C(O)S/C(S)=C/C | 31.1 |

| isomer | energy |
|---|---|
| C[C@@H]1CO[C@](C)([C@H](C)F)O1 | 0.0 |
| CC(F)C1(C)OCCCO1 | 3.7 |
| C=CCO[C@@](C)(O)[C@H](C)F | 13.9 |